Lowest calculated barriers found (gas phase, electronic energies; products apart; closed-shell steps only; machine-learned potential, ±0.7 kcal/mol)

Start: C/N=C(/CN)C(N)=O
1. C=N/C(CN)=C(/N)O; ΔE 12.2 kcal/mol, activation energy 43.4 kcal/mol
2. C/N=C(/CN)C(=N)O; ΔE 11.0 kcal/mol, activation energy 45.8 kcal/mol
3. CN/C(=C/N)C(N)=O; ΔE -8.5 kcal/mol, activation energy 57.6 kcal/mol

Start: CCC(C)(C)C(=O)OCO
1. C=O.CCC(C)(C)C(=O)O; ΔE 16.6 kcal/mol, activation energy 23.7 kcal/mol
2. C=O.CCC(C)C.O=C=O; ΔE 13.1 kcal/mol, activation energy 89.5 kcal/mol

Start: C/C=N/C(C)=C/PC
1. CP[C@H]1C(C)=N[C@@H]1C; ΔE 3.4 kcal/mol, activation energy 35.9 kcal/mol
2. C/C=N/C(C)/C=P\C; ΔE 4.9 kcal/mol, activation energy 72.5 kcal/mol
3. C.C=C(C=P)/N=C/C; ΔE 22.8 kcal/mol, activation energy 73.7 kcal/mol
4. C/C(C=P)=N/C(C)C; ΔE 4.7 kcal/mol, activation energy 82.6 kcal/mol

Start: CC/N=C(\Br)C(=O)C(=O)CC
1. C/C=C1\OC(Br)(NCC)C1=O; ΔE 17.4 kcal/mol, activation energy 47.5 kcal/mol
2. C/C=C1/OC(Br)(NCC)C1=O; ΔE 17.6 kcal/mol, activation energy 48.9 kcal/mol
3. CC/N=C(\Br)C(=O)CC.[C-]#[O+]; ΔE -2.3 kcal/mol, activation energy 56.2 kcal/mol
4. C/C=C(/O)C(=O)/C(Br)=N/CC; ΔE 6.0 kcal/mol, activation energy 71.3 kcal/mol
5. CC=C=O.CCN[C]Br.[C-]#[O+]; ΔE 58.4 kcal/mol, activation energy 71.3 kcal/mol
6. C/C=N/C(Br)=C(/O)C(=O)CC; ΔE -2.1 kcal/mol, activation energy 80.4 kcal/mol

Start: C[SiH2]C(=C(C)C)C(C)N
1. C=CC([SiH2]C)=C(C)C.N; ΔE 15.4 kcal/mol, activation energy 73.8 kcal/mol
2. C=CN.C[SiH2]C=C(C)C; ΔE 20.0 kcal/mol, activation energy 95.1 kcal/mol

Start: NC(S)(Br)/C(F)=C(\O)CS
1. Br.NC(=S)/C(F)=C(\O)CS; ΔE -1.1 kcal/mol, activation energy 7.6 kcal/mol
2. Br.N=C(S)/C(F)=C(\O)CS; ΔE 11.1 kcal/mol, activation energy 16.1 kcal/mol
3. N/C(Br)=C(\F)C(=O)CS.S; ΔE 9.4 kcal/mol, activation energy 32.6 kcal/mol
4. N=C(Br)/C(F)=C(\O)CS.S; ΔE 17.1 kcal/mol, activation energy 45.4 kcal/mol
5. N[C@](S)(Br)[C@H](F)[C@@]1(O)CS1; ΔE -4.7 kcal/mol, activation energy 48.6 kcal/mol
6. C=C(O)[C@](F)(S)[C@@](N)(S)Br; ΔE 1.7 kcal/mol, activation energy 59.8 kcal/mol